Calculated barriers for different R in [R]NC(C)=O with dimethylamine (addition) (electronic energies, gas phase; relative to separate molecules; lowest routes found; ±3 kJ/mol)

R = methylsulfinyl: CC(=O)NS(C)=O.CNC → CN(C)C(C)(O)NS(C)=O

| R | barrier (kJ/mol) | reaction energy (kJ/mol) |
|---|---|---|
| methylsulfinyl | 129 | -18 |
| trifluoromethoxy | 135 | -27 |
| ethyl | 165 | 22 |
| carboxy | 152 | -15 |
| H | 151 | 3 |
| formyl | 146 | -13 |